Calculated barriers (gas phase, no zero-point energy; relative to separate molecules; closed-shell steps only; from a machine-learned potential)

C=C(N)CC1=CCNC1C
1. CC1NCCC12CC(=N)C2; activation energy 57.5 ± 2.1 kcal/mol
2. CC1=C2C[C@@H](N)C[C@@H]2CN1; activation energy 68.3 ± 0.7 kcal/mol
3. C=C/C(=C\CN)CC(=C)N; activation energy 72.1 ± 0.7 kcal/mol
4. C[C@@H]1NC[C@H]2C[C@]3(N)C[C@@]213; activation energy 74.7 ± 2.1 kcal/mol


C=C(CO)CF.CC#CC(O)F
1. C=C=C(C[C@@H](CO)CF)[C@@H](O)F; activation energy 29.9 ± 0.8 kcal/mol
2. C=C=C(C[C@@H](CO)CF)[C@H](O)F; activation energy 31.8 ± 0.8 kcal/mol
3. CC(=C=C(O)F)CC(CO)CF; activation energy 34.0 ± 0.8 kcal/mol
4. C/C=C(/C/C(=C\O)CF)C(O)F; activation energy 34.1 ± 0.8 kcal/mol
5. CC#C[C@@](O)(F)[C@@](C)(CO)CF; activation energy 83.7 ± 0.8 kcal/mol
6. OC[C@@H](CF)CCC#C[C@@H](O)F; activation energy 85.3 ± 0.8 kcal/mol


C/C=C\C=C/CCCC
1. CC/C=C\C=C\CCC; activation energy 42.6 ± 0.4 kcal/mol
2. C=C/C=C\CCCCC; activation energy 43.0 ± 0.4 kcal/mol
3. CC/C=C\[C@@H]1C[C@H]1CC; activation energy 68.2 ± 2.0 kcal/mol
4. C=C/C=C/CCCCC; activation energy 72.9 ± 0.4 kcal/mol
5. CC[C@@H]1CC=C[C@@H]1CC; activation energy 95.8 ± 0.5 kcal/mol
6. CC[C@@H]1CC=CC[C@@H]1C; activation energy 107.3 ± 0.5 kcal/mol


C=C(CC)NCCl
1. C=NC(=C)CC.Cl; activation energy 28.1 ± 0.5 kcal/mol
2. CC/C(C)=N\CCl; activation energy 66.2 ± 0.5 kcal/mol
3. C=C([CH-]C)[NH2+]CCl; activation energy 79.4 ± 0.5 kcal/mol
4. CC1(NCCl)CC1; activation energy 79.8 ± 2.1 kcal/mol


BCCF.OC1(CS)CC1
1. OC1(CS)CB(CCF)C1.[H][H]; activation energy 31.2 ± 0.7 kcal/mol


C/N=C(\CN)C(O)SC(=O)Br
1. C/N=C(/C=O)CN.OC(=S)Br; activation energy 24.2 ± 0.8 kcal/mol
2. CN1C(CN)=C(O)SC1(O)Br; activation energy 50.6 ± 0.8 kcal/mol
3. CN/C(CN)=C(/O)SC(=O)Br; activation energy 59.8 ± 0.8 kcal/mol
4. CN[C@@]1([C@@H](O)SC(=O)Br)CN1; activation energy 66.9 ± 0.8 kcal/mol


C/C(Cl)=N/C(C)(O)CO
1. CC1=NC(C)(O)CO1.Cl; activation energy 27.0 ± 0.6 kcal/mol
2. C/C(O)=N/C(C)Cl.C=O; activation energy 51.7 ± 0.6 kcal/mol
3. C/C(O)=N\C(C)Cl.C=O; activation energy 54.5 ± 0.6 kcal/mol
4. C/C(Cl)=N/C1(C)CO1.O; activation energy 58.0 ± 0.6 kcal/mol
5. C[C@]1(Cl)N[C@](C)(O)CO1; activation energy 62.4 ± 0.6 kcal/mol
6. C=C(CO)/N=C(/C)Cl.O; activation energy 75.2 ± 0.6 kcal/mol
7. CC(=C/O)/N=C(/C)Cl.O; activation energy 75.5 ± 0.6 kcal/mol


C/C=C(/C#CCS)CO
1. C=O.CC=C=C=CCS; activation energy 52.8 ± 0.6 kcal/mol
2. C=CC(=C)C#CCS.O; activation energy 63.0 ± 0.6 kcal/mol
3. C=C=C=C(CO)C(C)S; activation energy 65.0 ± 0.6 kcal/mol
4. C/C=C(/C=C1\CS1)CO; activation energy 65.2 ± 2.1 kcal/mol
5. C=CC(=C=CCS)CO; activation energy 78.2 ± 0.6 kcal/mol


C=N[C@H]1C[C@@H](CCC[SiH3])C1
1. C=CCCC[SiH3].C=CN=C; activation energy 69.6 ± 2.1 kcal/mol
2. C=N/C=C/C(C)CCC[SiH3]; activation energy 72.1 ± 2.1 kcal/mol


C[C@@H]1CCC[C@H](SCO)C1
1. C=O.C[C@@H]1CCC[C@H](S)C1; activation energy 51.9 ± 0.7 kcal/mol


C[C@@H]1CN[C@@H](O)O1
1. CC(CN)OC=O; activation energy 36.5 ± 0.5 kcal/mol
2. CC(O)CNC=O; activation energy 40.2 ± 0.5 kcal/mol
3. CC1CN=CO1.O; activation energy 47.1 ± 0.5 kcal/mol
4. CC(O)C/N=C\O; activation energy 59.4 ± 0.5 kcal/mol
5. CC(O)C/N=C/O; activation energy 61.7 ± 0.5 kcal/mol
6. C=CCNC(O)O; activation energy 70.5 ± 0.5 kcal/mol
7. CC1CNC(=O)O1.[H][H]; activation energy 72.9 ± 0.5 kcal/mol
8. C/C=C/NC(O)O; activation energy 81.8 ± 0.5 kcal/mol


C[SiH](Br)C#N
1. Br.C=[SiH]C#N; activation energy 85.0 ± 0.3 kcal/mol
2. C=[Si](Br)C#N.[H][H]; activation energy 93.4 ± 0.4 kcal/mol
3. N#C[SiH2]CBr; activation energy 96.7 ± 0.4 kcal/mol
4. C[SiH]1N=C1Br; activation energy 97.0 ± 0.4 kcal/mol